Calculated reactions and barriers (gas phase, electronic energies; relative to separate molecules; from a machine-learned potential)

reactant: COC(=O)[C:2]#[CH:1].[O+](=[O:3])[O-:4]
product: COC(=O)[C:2]1=[CH:1][O:3]O[O:4]1
bonds: formed C1–O3, C2–O4
barrier: 8 ± 1 kcal/mol
reaction energy: -66 ± 1 kcal/mol

reactant: C#CC(=O)O[CH3:1].[O+](=[O:2])[O-:3]
product: C#CC(=O)O[CH2:1][O:2]O[OH:3]
bonds: broken C1–H4; formed C1–O2, H4–O3
barrier: 27 ± 2 kcal/mol
reaction energy: -46 ± 1 kcal/mol


reactant: O[c:3]1cc[cH:4]cc1.c1csc([C:1]#[CH:2])c1
product: O[C@@:3]12C=C[C@@H:4](C=C1)[CH:2]=[C:1]2c1cccs1
bonds: formed C1–C3, C2–C4
barrier: 36 ± 1 kcal/mol
reaction energy: -4 ± 1 kcal/mol

reactant: C(c1scc[cH:2]1)#[CH:1].Oc1ccc[cH:3][cH:4]1
product: OC1=CC=C[C@H:3]2[C@H:2]3C=CSC3=C=[CH:1][C@@H:4]12
bonds: formed C1–C4, C2–C3
barrier: 46 ± 1 kcal/mol
reaction energy: +32 ± 1 kcal/mol

reactant: C(c1scc[cH:2]1)#[CH:1].Oc1cc[cH:4][cH:3]c1
product: OC1=C[C@@H:3]2[C@@H:2]3C=CSC3=C=[CH:1][C@@H:4]2C=C1
bonds: formed C1–C4, C2–C3
barrier: 47 ± 1 kcal/mol
reaction energy: +35 ± 1 kcal/mol

reactant: C(c1scc[cH:2]1)#[CH:1].O[c:3]1cccc[cH:4]1
product: O[C@:3]12C=CC=C[C@H:4]1[C@H:2]1C=CSC1=C=[CH:1]2
bonds: formed C1–C3, C2–C4
barrier: 54 ± 1 kcal/mol
reaction energy: +36 ± 1 kcal/mol

reactant: Oc1cc[cH:4]c[cH:3]1.c1csc([C:1]#[CH:2])c1
product: OC1=[C:3]=C[CH:4](/[CH:2]=[CH:1]/c2cccs2)C=C1
bonds: broken C3–H5; formed C1–H5, C2–C4
barrier: 94 ± 1 kcal/mol
reaction energy: +37 ± 1 kcal/mol